Calculated reactions, lowest barriers found (gas phase, no zero-point energy; reactants and products apart; closed-shell steps only)

reactant: C=CC(S)NN.FC1CN1Cl
product: NN[C@@H](S)[C@H](Cl)CN1C[C@H]1F
barrier: 48 ± 2 kcal/mol
reaction energy: -43 ± 1 kcal/mol


reactant: CC1=NCOC1=S
product: Cc1[nH+]coc1[S-]
barrier: 60 ± 1 kcal/mol
reaction energy: 17 ± 1 kcal/mol

reactant: CC1=NCOC1=S
product: C#[N+]/C(C)=C(\O)[S-]
barrier: 65 ± 1 kcal/mol
reaction energy: 45 ± 1 kcal/mol

reactant: CC1=NCOC1=S
product: Cc1ncoc1S
barrier: 77 ± 1 kcal/mol
reaction energy: 0 ± 1 kcal/mol

reactant: CC1=NCOC1=S
product: C=C1NCOC1=S
barrier: 82 ± 1 kcal/mol
reaction energy: 14 ± 1 kcal/mol


reactant: COC(=N)C(C)(NS)PO
product: CO[C@@]1(N)N(S)[C@]1(C)PO
barrier: 63 ± 1 kcal/mol
reaction energy: 22 ± 1 kcal/mol

reactant: COC(=N)C(C)(NS)PO
product: CC(C#N)(NS)PO.CO
barrier: 64 ± 1 kcal/mol
reaction energy: 14 ± 1 kcal/mol

reactant: COC(=N)C(C)(NS)PO
product: COC(=N)P(O)C(C)NS
barrier: 72 ± 1 kcal/mol
reaction energy: -2 ± 1 kcal/mol

reactant: COC(=N)C(C)(NS)PO
product: COC(=N)C(C)NS.O=P
barrier: 78 ± 1 kcal/mol
reaction energy: 26 ± 1 kcal/mol